Calculated reactions, lowest barriers found (electronic energies, gas phase; products apart; closed-shell steps only; from a machine-learned potential)

**CO/C(C)=N\COc1ccccc1**
→ C.CC(=O)/N=C\Oc1ccccc1: energy change -29 ± 4 kJ/mol; barrier 294 ± 4 kJ/mol  (loss of methane)
**CO/C(CC(C)=O)=N\Cc1ccc(C#N)cc1**
→ C.CC(=O)CC(=O)/N=C\c1ccc(C#N)cc1: energy change -9 ± 5 kJ/mol; barrier 288 ± 5 kJ/mol  (loss of methane)
**C/N=C(\CCO)OC**
→ C=C(NC)OC.C=O: energy change 130 ± 2 kJ/mol; barrier 190 ± 2 kJ/mol  (loss of formaldehyde)
→ CN(C)C(=O)CCO: energy change -84 ± 2 kJ/mol; barrier 220 ± 2 kJ/mol  ([1,3] shift of a group)
→ C=C/C(=N\C)OC.O: energy change 52 ± 2 kJ/mol; barrier 267 ± 2 kJ/mol  (loss of water)
→ C=NC(=C)OC.CO: energy change 142 ± 2 kJ/mol; barrier 359 ± 9 kJ/mol  (loss of methanol)
→ C/N=C(\C)OC.C=O: energy change 78 ± 2 kJ/mol; barrier 391 ± 2 kJ/mol  (loss of formaldehyde)
**C/N=C(/CC1CC1)OC**
→ C.C=NC(=O)CC1CC1: energy change -3 ± 3 kJ/mol; barrier 285 ± 3 kJ/mol  (loss of methane)
→ C=C(C)C/C(=N/C)OC: energy change -40 ± 3 kJ/mol; barrier 296 ± 9 kJ/mol
→ C=CCC/C(=N/C)OC: energy change -27 ± 3 kJ/mol; barrier 298 ± 9 kJ/mol
**C[C@]12NS[C@@]1(C)[C@H]2Br**
→ CC1=CC(C)(Br)NS1: energy change -147 ± 2 kJ/mol; barrier 47 ± 2 kJ/mol
**CSC1(CF)CC1**
→ C=CC(CF)SC: energy change -15 ± 2 kJ/mol; barrier 277 ± 2 kJ/mol
→ CC/C(=C/F)SC: energy change -21 ± 2 kJ/mol; barrier 291 ± 9 kJ/mol
→ CSC1(F)CCC1: energy change -25 ± 2 kJ/mol; barrier 316 ± 2 kJ/mol
→ CCCC(=S)CF: energy change -38 ± 2 kJ/mol; barrier 363 ± 9 kJ/mol
→ CS.FC=C1CC1: energy change 152 ± 2 kJ/mol; barrier 366 ± 9 kJ/mol  (loss of methanethiol)